Computed reactions, easiest found (electronic energies, gas phase; products apart; closed-shell steps only; ±0.6 kcal/mol)

# CC(N)(N)C(C)(C)F
→ C=C(C)C(C)(N)N.F: barrier 53.2 kcal/mol; reaction energy +19.5 kcal/mol
→ CC(=N)C(C)(C)F.N: barrier 57.2 kcal/mol; reaction energy +12.3 kcal/mol
→ C=C(N)C(C)(C)F.N: barrier 74.6 kcal/mol; reaction energy +15.7 kcal/mol
→ C=C(C)F.C[C-](N)[NH3+]: barrier 91.2 kcal/mol; reaction energy +89.8 kcal/mol
# C#CCOS(=O)(=O)OC
→ C=C=COS(=O)(=O)OC: barrier 41.2 kcal/mol; reaction energy -1.1 kcal/mol
→ C/C=C1/COS(=O)(=O)O1: barrier 64.6 kcal/mol; reaction energy -34.7 kcal/mol
→ C#CC.C=O.O=S(=O)=O: barrier 70.6 kcal/mol; reaction energy +30.4 kcal/mol
# COS(=O)(=O)OC[N+](=O)[O-]
→ COS(=O)(=O)O/C=[N+](\[O-])O: barrier 66.0 kcal/mol; reaction energy +16.2 kcal/mol
# COS(=O)(=O)OCC=O
→ COS(=O)(=O)O/C=C\O: barrier 62.0 kcal/mol; reaction energy +5.2 kcal/mol
→ COS(=O)(=O)O/C=C/O: barrier 70.2 kcal/mol; reaction energy +9.3 kcal/mol
→ COS1(=O)(O)OC1C=O: barrier 75.0 kcal/mol; reaction energy +60.2 kcal/mol
→ C=C=O.COS(=O)(=O)O: barrier 76.5 kcal/mol; reaction energy +7.8 kcal/mol
→ COS1(=O)(O)OCC1=O: barrier 77.4 kcal/mol; reaction energy +43.0 kcal/mol
→ O=CCOS1(=O)(O)CO1: barrier 82.7 kcal/mol; reaction energy +59.6 kcal/mol